Easiest reactions found, calculated (gas phase, electronic energies; reactants and products apart; closed-shell steps only)

reaction, barrier, reaction energy (kcal/mol)
C[C@@H](CN)O[C@H](Cl)C=O>>CC(=O)CN.O/C=C/Cl,60.8 ± 0.6,11.7 ± 0.6
OCC[SiH2]OCc1ccc(C(F)(F)F)cc1>>OC[C@@H]1[SiH2]OC[C@H]2C=CC(C(F)(F)F)=C[C@@H]21,118.7 ± 1.1,16.8 ± 1.1
OCC[SiH2]OCc1ccc(C(F)(F)F)cc1>>C/[Si-]=[O+]\Cc1ccc(C(F)(F)F)cc1.CO,128.1 ± 2.3,34.3 ± 1.1
C=CNO/C(O)=N/SC>>CSN(CC=N)C(=O)O,21.9 ± 0.6,-57.2 ± 0.6
C=CNO/C(O)=N/SC>>C=C[N-]O/C(O)=[NH+]/SC,24.1 ± 0.6,23.1 ± 0.6
C=CNO/C(O)=N/SC>>CSN(C(=O)O)C1CN1,35.6 ± 0.6,-41.6 ± 0.6
C=CNC(=N)N(CC)CC>>C=C[N-]C(=N)[NH+](CC)CC,39.0 ± 0.7,21.0 ± 0.7
C=CNC(=N)N(CC)CC>>CC=N.CCN(C#N)CC,48.4 ± 0.7,14.9 ± 0.7
C=CNC(=N)N(CC)CC>>C=C.C=CN/C(N)=N\CC,56.2 ± 0.7,22.5 ± 0.7
C=CNC(=N)N(CC)CC>>C=C.C=CN/C(N)=N/CC,57.5 ± 0.7,19.8 ± 0.7
C=CNC(=N)N(CC)CC>>C/C=N/C(=N)N(CC)CC,66.1 ± 0.7,-3.5 ± 0.7
C=CNC(=N)N(CC)CC>>C=CN.CCN(C#N)CC,71.8 ± 0.7,17.9 ± 0.7
C#C[SiH2]OCCC#N>>C#C[SiH2]O.C=CC#N,66.3 ± 0.6,13.9 ± 0.6
C#C[SiH2]OCCC#N>>N#CCC1C=C[SiH2]O1,77.3 ± 2.1,-26.4 ± 0.6
C#C[SiH2]OCCC#N>>N=C1C=C=[SiH]OCC1,88.9 ± 0.6,35.0 ± 0.6
C#C[SiH2]OCCC#N>>C#C[SiH2]OCC=C=N,94.1 ± 0.6,27.2 ± 0.6
CS(=O)(=O)[SiH2]OCCN>>CS(=O)(O)=[SiH]OCCN,48.0 ± 0.6,32.4 ± 0.6
CS(=O)(=O)[SiH2]OCCN>>C=S(=O)(O)[SiH2]OCCN,58.4 ± 0.7,36.3 ± 0.7
CS(=O)(=O)[SiH2]OCCN>>C.NCCO[SiH]1OS1=O,70.7 ± 2.1,-5.9 ± 0.6
C#C[SiH2]OCN>>C#C[SiH2]N.C=O,42.3 ± 0.4,26.1 ± 0.4
C#C[SiH2]OCN>>C#C[SiH2]O.C=N,46.3 ± 0.4,16.8 ± 0.4
C#C[SiH2]OCN>>C=C=[SiH]OCN,62.8 ± 0.4,25.2 ± 0.4
C#C[SiH2]OCN>>C1=C[SiH2]OCN1,89.7 ± 0.4,-23.6 ± 0.4
C/[N+]([O-])=C/F>>CN1OC1F,50.8 ± 0.4,-2.2 ± 0.3
CC(C)N(CN=N)P1OO1>>CC(C)N(CN=N)P(=O)=O,19.8 ± 2.1,-87.6 ± 0.7
CC(C)N(CN=N)P1OO1>>CC(C)N(/C=N/N)P1OO1,61.3 ± 0.7,-8.6 ± 0.7
CC(C)N(CN=N)P1OO1>>C=CC.N=NCNP1OO1,79.6 ± 0.7,24.5 ± 0.7
C=C(C)C(=O)N(C)N=S>>C=C(C)/C(=N/C)OS#N,39.5 ± 0.6,9.7 ± 0.6
C=C(C)C(=O)N(C)N=S>>C/N=N\SCC(C)=C=O,52.0 ± 0.7,11.1 ± 0.6
C=C(C)C(=O)N(C)N=S>>C=[N+](N=S)C([O-])=C(C)C,71.8 ± 2.1,46.2 ± 2.1
CC(=O)N[SiH2]OCOC(F)(F)F>>C/C(O)=N\[SiH2]OCOC(F)(F)F,46.1 ± 0.8,15.3 ± 0.8
CC(=O)N[SiH2]OCOC(F)(F)F>>CC=O.N=[SiH]OCOC(F)(F)F,76.5 ± 0.8,60.4 ± 0.8
CC(=O)N[SiH2]OCOC(F)(F)F>>C.O=C=N[SiH2]OCOC(F)(F)F,87.8 ± 0.8,8.3 ± 0.8
C=COC1CO1.N#CN1CO1>>C1=NCO[C@@H](O[C@@H]2CO2)CN=1,20.5 ± 2.1,-59.0 ± 0.8
C=COC1CO1.N#CN1CO1>>C1=NCOC[C@@H](O[C@@H]2CO2)N=1,24.3 ± 2.2,-57.9 ± 0.8